Computed reactions and their energies (gas phase, no zero-point energy; products apart; machine-learned potential, ±0.5 kcal/mol)

**O=C(CS)CCO**
→ OCCC1(O)CS1: energy change 11.1 kcal/mol
→ C=C(O)CS.C=O: energy change 30.9 kcal/mol
→ OC1(CS)CCO1: energy change 12.3 kcal/mol
→ OCC/C(O)=C\S: energy change 9.8 kcal/mol
→ C=CC(=O)CS.O: energy change 13.9 kcal/mol
→ OC/C=C(/O)CS: energy change 13.0 kcal/mol
→ OC/C=C(\O)CS: energy change 11.3 kcal/mol
→ C=O.CC(=O)CS: energy change 20.5 kcal/mol
→ C=S.O=CCCO: energy change 32.7 kcal/mol

* * *

**O=C(CCO)CCO**
→ C=C(O)CCO.C=O: energy change 32.4 kcal/mol
→ OCCC1(O)CCO1: energy change 14.9 kcal/mol
→ O=CCC(O)CCO: energy change 5.3 kcal/mol
→ C=CC(=O)CCO.O: energy change 13.3 kcal/mol
→ OC/C=C(\O)CCO: energy change 11.4 kcal/mol